Computed reactions, easiest found (gas phase, electronic energies; reactants and products apart; closed-shell steps only; ±0.6 kcal/mol)

{"reactant": "BC.N#CCc1ccccc1", "reactions_kcal_mol": [{"product": "CBC1(CC#N)C=CC=CC1", "barrier": 20, "reaction_energy": 2, "type": "addition"}, {"product": "BN=C(C)Cc1ccccc1", "barrier": 21, "reaction_energy": -35}, {"product": "CBC1C=CCC=C1CC#N", "barrier": 40, "reaction_energy": -2, "type": "addition"}, {"product": "CB[C@@H]1C=C[C@@H](CC#N)C=C1", "barrier": 40, "reaction_energy": 1, "type": "addition"}, {"product": "BCC1C=CCC=C1CC#N", "barrier": 57, "reaction_energy": 11, "type": "addition"}, {"product": "BCC1C=CCC(CC#N)=C1", "barrier": 57, "reaction_energy": 12, "type": "addition"}]}

* * *

{"reactant": "BC.N#CCC1CO1", "reactions_kcal_mol": [{"product": "CBN=CCC1CO1", "barrier": 5, "reaction_energy": -38, "type": "addition"}, {"product": "B[C@H](C#N)[C@H]1CO1.C", "barrier": 33, "reaction_energy": -1}, {"product": "CBC(CC#N)OC", "barrier": 34, "reaction_energy": -32}, {"product": "C=C=[N+]([BH2-]C)CC=O", "barrier": 61, "reaction_energy": -11}]}

* * *

{"reactant": "BC.N#CCN", "reactions_kcal_mol": [{"product": "CB/N=C\\CN", "barrier": 4, "reaction_energy": -40, "type": "addition"}, {"product": "CBN=CCN", "barrier": 4, "reaction_energy": -39, "type": "addition"}, {"product": "CBC(=N)CN", "barrier": 23, "reaction_energy": -14, "type": "addition"}, {"product": "CBC(N)C#N.[H][H]", "barrier": 26, "reaction_energy": 3}, {"product": "C.N#CC1[BH2-][NH2+]1", "barrier": 35, "reaction_energy": -15}]}

* * *

{"reactant": "BC.N#CCCc1ccccc1", "reactions_kcal_mol": [{"product": "CBC1(CCC#N)C=CC=CC1", "barrier": 21, "reaction_energy": 3, "type": "addition"}]}

* * *

{"reactant": "BC.N#CCC(F)(F)F", "reactions_kcal_mol": [{"product": "CB/N=C\\CC(F)(F)F", "barrier": 6, "reaction_energy": -41, "type": "addition"}, {"product": "CB/N=C/CC(F)(F)F", "barrier": 8, "reaction_energy": -41, "type": "addition"}, {"product": "BC(C#N)C(F)(F)F.C", "barrier": 35, "reaction_energy": -1}, {"product": "CBF.N#CCC(F)F", "barrier": 59, "reaction_energy": -45}, {"product": "B=C.N=CCC(F)(F)F", "barrier": 60, "reaction_energy": 32}]}

* * *

{"reactant": "BC.CC(C)CC#N", "reactions_kcal_mol": [{"product": "CB/N=C\\CC(C)C", "barrier": 4, "reaction_energy": -37, "type": "addition"}]}

* * *

{"reactant": "N#CCC=O.O=[N+]([O-])O", "reactions_kcal_mol": [{"product": "N#CCC(O)O[N+](=O)[O-]", "barrier": 11, "reaction_energy": -15, "type": "addition"}, {"product": "N#C/C=C/O.O=[N+]([O-])O", "barrier": 19, "reaction_energy": 3}, {"product": "O=CCC1=NON(O)O1", "barrier": 46, "reaction_energy": 24, "type": "[3+2] cycloaddition"}, {"product": "N#C/C=C\\O[N+](=O)[O-].O", "barrier": 49, "reaction_energy": 7}, {"product": "N#CCC1OON(O)O1", "barrier": 53, "reaction_energy": 49, "type": "[3+2] cycloaddition"}]}

* * *

{"reactant": "COCC#N.O=[N+]([O-])O", "reactions_kcal_mol": [{"product": "COCC(=N)O[N+](=O)[O-]", "barrier": 21, "reaction_energy": -2, "type": "addition"}, {"product": "COCC1=NON(O)O1", "barrier": 47, "reaction_energy": 26, "type": "[3+2] cycloaddition"}, {"product": "COC/C=N/O[N+](=O)[O-]", "barrier": 63, "reaction_energy": 29, "type": "addition"}]}

* * *

{"reactant": "C=CCCC#N.O=[N+]([O-])O", "reactions_kcal_mol": [{"product": "N#CCCC1CON(O)O1", "barrier": 28, "reaction_energy": -11, "type": "[3+2] cycloaddition"}]}

* * *

{"reactant": "CC#N.O=[N+]([O-])O", "reactions_kcal_mol": [{"product": "C=C=N.O=[N+]([O-])O", "barrier": 41, "reaction_energy": 28}, {"product": "CC1=NON(O)O1", "barrier": 47, "reaction_energy": 25, "type": "[3+2] cycloaddition"}]}

* * *

{"reactant": "N#CCCF.O=[N+]([O-])O", "reactions_kcal_mol": [{"product": "N=C(CCF)O[N+](=O)[O-]", "barrier": 19, "reaction_energy": -2, "type": "addition"}, {"product": "ON1ON=C(CCF)O1", "barrier": 47, "reaction_energy": 25, "type": "[3+2] cycloaddition"}]}

* * *

{"reactant": "C#CCCC#N.C=[N+](C)[O-]", "reactions_kcal_mol": [{"product": "CN1CC(CCC#N)=CO1", "barrier": 13, "reaction_energy": -45, "type": "[3+2] cycloaddition"}, {"product": "C#CCCC1=NCN(C)O1", "barrier": 14, "reaction_energy": -24, "type": "[3+2] cycloaddition"}]}